Computed reactions and their energies (electronic energies, gas phase; relative to separate molecules; products apart, ions in contact; closed-shell steps only; from a machine-learned potential, ±0.5 kcal/mol)

C1CC2(C1)CN2
→ N=C1CCCC1: ΔE = -40 kcal/mol
→ CN=C1CCC1: ΔE = -14 kcal/mol
→ C=C.C=C1CN1: ΔE = 31 kcal/mol  (retro-[2+2] cycloaddition)
→ NCC1=CCC1: ΔE = -8 kcal/mol
→ CCCC1=NC1: ΔE = -3 kcal/mol

C=CO.CO
→ CC=O.CO: ΔE = -9 kcal/mol  (hydrogen shift, carried by another molecule)
→ COC(C)O: ΔE = -24 kcal/mol  (addition)
→ COCCO: ΔE = -14 kcal/mol  (addition)
→ OCCCO: ΔE = -24 kcal/mol  (addition)
→ CCC(O)O: ΔE = -34 kcal/mol
→ CC(O)CO: ΔE = -27 kcal/mol  (addition)

C=CC=C.O/C=C\C1CO1
→ O[C@@H]1CC=CC[C@@H]1[C@@H]1CO1: ΔE = -39 kcal/mol  ([4+2] cycloaddition)

CN.O/C=C\Br
→ CN.O=CCBr: ΔE = -5 kcal/mol
→ C[NH2+]/C=C/O.[Br-]: ΔE = 7 kcal/mol  (substitution at carbon)
→ C[NH2+]/C=C\O.[Br-]: ΔE = -19 kcal/mol  (substitution at carbon)

F[C@@H]1[C@H]2C[C@@]12Cl
→ C=C/C(Cl)=C/F: ΔE = -29 kcal/mol
→ F/C=C1/CC1Cl: ΔE = -8 kcal/mol

COC1CC1=C=S
→ C=C=C([S-])/C=[O+]\C: ΔE = 21 kcal/mol
→ CO/C=C/C=C=S: ΔE = -19 kcal/mol
→ C=C(C=C=S)OC: ΔE = -22 kcal/mol
→ C=[O+][CH-]CC=C=S: ΔE = 35 kcal/mol

C=C/C=C/OC.O/C=C/Br
→ CO[C@@H]1C=CC[C@H](Br)[C@H]1O: ΔE = -44 kcal/mol  ([4+2] cycloaddition)
→ C=C[C@@H](COC)[C@@H](Br)C=O: ΔE = -27 kcal/mol  (addition)

C=CC(=C)C.CO/C=C/O
→ C=CC(C)(C)C(C=O)OC: ΔE = -30 kcal/mol  (addition)
→ C=C(C)CCC(C=O)OC: ΔE = -31 kcal/mol  (addition)

C[C@@H]1NCC[C@H]1O
→ C/C=N/CCCO: ΔE = 8 kcal/mol
→ CCNC(C)C=O: ΔE = 8 kcal/mol
→ CCNCCC=O: ΔE = 9 kcal/mol

C/C=C1\CN(O)CC1CN
→ C/C=C1\C=NCC1CN.O: ΔE = -29 kcal/mol  (loss of water)
→ C/C=C(\CN=O)C(C)CN: ΔE = 17 kcal/mol
→ C/C=C(\C)C(CN)CN=O: ΔE = 15 kcal/mol

CCC1C=NCNC1=S
→ CCC1C=NCN=C1S: ΔE = 9 kcal/mol  ([1,3] hydrogen shift)
→ C=C.SC1=CC=NCN1: ΔE = 38 kcal/mol  (loss of ethylene)
→ C=N[C@@H]1SC(=N)[C@@H]1CC: ΔE = 22 kcal/mol  ([3,3] sigmatropic shift)
→ CC.S=c1ccnc[nH]1: ΔE = 1 kcal/mol  (loss of ethane)
→ CCC1C=N[CH-][NH+]=C1S: ΔE = 29 kcal/mol  ([1,4] hydrogen shift)
→ CCC(C=S)/C=N\C=N: ΔE = 30 kcal/mol
→ CCC1C=[NH+]CN=C1[S-]: ΔE = 36 kcal/mol  (hydrogen shift)

C/C(Br)=C(/F)C(S)Cl
→ C/C(Br)=C(/F)C=S.Cl: ΔE = 11 kcal/mol  (loss of hydrogen chloride)